Computed reactions, easiest found (gas phase, no zero-point energy; relative to separate molecules; ±3 kJ/mol)

reactant: CN1C=NOC1.O/N=C\S
product: CN1CONC1O/N=C\S
barrier: 122 kJ/mol
reaction energy: -17 kJ/mol

reactant: CN1C=NOC1.O/N=C\S
product: CNCO/N=C\O/N=C\S
barrier: 154 kJ/mol
reaction energy: 0 kJ/mol

reactant: CN1C=NOC1.O/N=C\S
product: CN1CON(C(S)N=O)C1
barrier: 214 kJ/mol
reaction energy: 79 kJ/mol

reactant: C=C(C)N1NO1.[C]1C=CCN1
product: C[C@@]1(/N=[NH+]\[O-])C[C@@]12C=CCN2
barrier: 35 kJ/mol
reaction energy: -359 kJ/mol